Computed reactions, easiest found (electronic energies, gas phase; relative to the pair in contact; products in contact; closed-shell steps only; machine-learned potential)

Reactions of C=C/C=C/C=O.[BH4-]
  B.C/C=C/C=C\[O-]   barrier 9.9 ± 0.5 kcal/mol, ΔE 2.4 ± 0.5 kcal/mol
  B.C=CC/C=C\[O-]   barrier 14.6 ± 0.5 kcal/mol, ΔE 11.3 ± 0.5 kcal/mol
  [BH3-]C(C=C)CC=O   barrier 38.7 ± 2.1 kcal/mol, ΔE -25.8 ± 0.5 kcal/mol
  [BH3-]C(O)/C=C/C=C   barrier 43.6 ± 0.6 kcal/mol, ΔE -19.5 ± 0.5 kcal/mol
  C=C[C@@H]1[BH2-][C@H]1C=O.[H][H]   barrier 51.8 ± 0.5 kcal/mol, ΔE -8.9 ± 0.5 kcal/mol
Reactions of O=C/C=C/Cc1ccccc1.[Br-]
  O=C[C@@H]1CC=C2C=CC=C[C@@H]21.[Br-]   barrier 75.7 ± 0.9 kcal/mol, ΔE 19.0 ± 0.8 kcal/mol
Reactions of O=C/C=C\C(=O)O.[Br-]
  Br.O=C=C/C=C(/[O-])O   barrier 41.3 ± 0.6 kcal/mol, ΔE 40.3 ± 0.6 kcal/mol
Reactions of O=C/C=C\C(F)F.[Br-]
  [O-]/C=C/[C@@H](F)[C@H](F)Br   barrier 39.7 ± 0.6 kcal/mol, ΔE 28.7 ± 0.7 kcal/mol
  C=CC(F)F.[Br-].[C-]#[O+]   barrier 66.5 ± 0.6 kcal/mol, ΔE 3.7 ± 0.6 kcal/mol